Computed activation energies (gas phase, no zero-point energy; relative to separate molecules; closed-shell steps only; from a machine-learned potential, ±3 kJ/mol)

CCN(S)C(=O)OC(C)C
* C=CC.CCN(S)C(=O)O, barrier 203 kJ/mol
* C=C.CC(C)O/C(O)=N\S, barrier 260 kJ/mol
* C.C=[N+]([S-])C(=O)OC(C)C, barrier 293 kJ/mol
* C=C.CC(C)OC(=O)NS, barrier 346 kJ/mol
* CCOC(C)C.O=C=NS, barrier 359 kJ/mol
* CC=O.CCN(S)C(C)=O, barrier 449 kJ/mol

CC(O)C(=C=N)CO
* CC=O.NC#CCO, barrier 182 kJ/mol
* C=O.CC(O)C#CN, barrier 192 kJ/mol
* CC=O.N=C=CCO, barrier 276 kJ/mol
* C[C@H](O)[C@@H](C#N)CO, barrier 277 kJ/mol
* C=O.CC(O)C=C=N, barrier 279 kJ/mol
* C[C@H](O)[C@]1(CO)C=N1, barrier 280 kJ/mol
* CC1OC(N)=C1CO, barrier 308 kJ/mol
* CC(O)C1=C(N)OC1, barrier 317 kJ/mol

CC1=NCOC1(C)C=O
* C=O.Cc1ncoc1C, barrier 224 kJ/mol
* C[C@]12N=CO[C@@]1(C)[C@H]2O, barrier 225 kJ/mol
* C=C1N2CO[C@]1(C)[C@H]2O, barrier 288 kJ/mol
* C=C(C=O)/C(C)=N\CO, barrier 293 kJ/mol
* C.Cc1ncoc1C=O, barrier 307 kJ/mol
* C[C-]1[NH+]=COC1(C)C=O, barrier 319 kJ/mol
* C=C1NCOC1(C)C=O, barrier 330 kJ/mol

C1N[C@H]2C[C@H]2O1.CNSC(C)C
* CN[S+]([CH-]C1CNCO1)C(C)C, barrier 269 kJ/mol

C#CC(S)C=N.CCCC(=N)Br
* C#C/C(S)=C/NC(N)(Br)CCC, barrier 137 kJ/mol
* C=C(N/C(Br)=C\CC)C(S)C=N, barrier 158 kJ/mol
* C=C(/N=C(\Br)CCC)C(S)C=N, barrier 236 kJ/mol
* CCC/C(Br)=N\C=C\C(S)C=N, barrier 347 kJ/mol

C=CC1(C)C=C1.Nc1ccsc1
* CC1([C@H]2C[C@H]3S[C@@H]2C=C3N)C=C1, barrier 128 kJ/mol
* CC(Nc1ccsc1)C1(C)C=C1, barrier 238 kJ/mol
* CC1(CCNc2ccsc2)C=C1, barrier 309 kJ/mol

C#CCC/C(=N/C)[N+](=O)[O-]
* C#CCC/C(=N/C)ON=O, barrier 144 kJ/mol
* C#CCC=C=NC.O=NO, barrier 157 kJ/mol

C=NC(O)(O)Cl.O=C=NCBr
* O=C(Cl)N(CBr)CN=C(O)O, barrier 90 kJ/mol
* CN(C(=O)/N=C\Br)C(O)(O)Cl, barrier 119 kJ/mol
* O=C(O)N(CBr)C/N=C(\O)Cl, barrier 164 kJ/mol
* C=NC(O)(Cl)O/C(O)=N\CBr, barrier 169 kJ/mol